Calculated start, saddle point and product (electronic energies, gas phase; ±0.02 eV)

C#CC(N)[CH-]C#N → N#C/C=C\N.[C-]#C (dissociation)

12
reactant, positions in Å
C 0.12 -0.62 0.42
C -0.68 -0.74 -0.85
C -1.23 0.43 -1.37
N -1.74 1.42 -1.76
C 1.33 0.23 0.31
C 2.31 0.92 0.16
H 0.48 -1.62 0.68
H -0.31 -1.46 -1.58
H 3.16 1.54 -0.01
N -0.66 -0.12 1.59
H -1.57 -0.56 1.47
H -0.83 0.86 1.41

12
transition state, 0.85 eV above the reactant
C -0.14 -0.63 0.41
C -0.49 -0.94 -0.91
C -1.46 -0.19 -1.59
N -2.29 0.43 -2.13
C 1.46 0.70 0.56
C 2.59 1.16 0.39
H 0.49 -1.34 0.91
H 0.14 -1.60 -1.48
H 3.56 1.59 0.24
N -1.11 -0.02 1.25
H -1.74 0.54 0.69
H -0.64 0.59 1.89

12
product, -0.18 eV relative to the reactant
C -0.08 -0.59 -0.58
C -0.81 -1.26 -1.54
C -2.10 -0.83 -1.91
N -3.16 -0.45 -2.19
C 1.60 1.22 1.91
C 2.54 1.44 2.68
H 0.90 -0.97 -0.33
H -0.40 -2.13 -2.03
H 3.35 1.63 3.36
N -0.42 0.48 0.11
H -1.32 0.90 -0.06
H 0.28 0.86 0.83

Changing bonds at start, saddle and product (Å; atoms numbered as listed): C1-C5 1.48, 2.08, 3.51


C/C=C(/Cl)SCSC → C=CC(=S)Cl.CSC

17
reactant, positions in Å
C 2.57 -0.55 -0.70
C 1.52 -0.68 -1.76
C 0.33 -0.09 -1.74
Cl -0.78 -0.38 -3.07
S -0.20 1.08 -0.55
C -1.84 0.41 -0.13
S -2.50 1.25 1.31
C -1.46 0.52 2.59
H 2.18 -0.05 0.19
H 3.42 0.02 -1.07
H 2.94 -1.54 -0.41
H 1.76 -1.30 -2.62
H -1.76 -0.66 0.06
H -2.52 0.58 -0.95
H -1.57 -0.56 2.59
H -1.81 0.92 3.53
H -0.42 0.79 2.45

17
transition state, 2.56 eV above the reactant
C 0.86 0.30 -0.88
C 0.49 0.44 -2.27
C -0.72 1.02 -2.63
Cl -1.02 1.08 -4.36
S -1.86 1.58 -1.57
C -1.15 -0.84 0.82
S -0.92 0.23 2.12
C 0.59 -0.45 2.83
H 0.70 1.21 -0.29
H 1.85 -0.12 -0.73
H 0.08 -0.38 -0.35
H 1.08 -0.04 -3.04
H -0.74 -1.84 0.88
H -2.06 -0.70 0.26
H 0.45 -1.50 3.07
H 0.80 0.10 3.74
H 1.42 -0.33 2.13

17
product, +0.65 eV relative to the reactant
C 1.27 0.97 -0.89
C 0.86 0.91 -2.16
C -0.51 1.22 -2.58
Cl -0.74 0.94 -4.29
S -1.72 1.76 -1.65
C -1.44 -1.03 0.78
S -0.86 0.07 2.07
C 0.60 -0.85 2.56
H 0.59 1.26 -0.09
H 2.29 0.73 -0.64
H -0.72 -1.10 -0.03
H 1.54 0.61 -2.95
H -1.64 -2.02 1.18
H -2.37 -0.62 0.38
H 0.33 -1.83 2.96
H 1.10 -0.28 3.34
H 1.28 -0.98 1.72

Changing bonds at start, saddle and product (Å; atoms numbered as listed): C1-H11 1.09, 1.16, 2.99; S5-C6 1.82, 3.48, 3.71; C6-H11 5.16, 1.77, 1.09